Lowest calculated barriers found (gas phase, no zero-point energy; reactants and products apart; closed-shell steps only; from a machine-learned potential)

{
 "reactant": "C#CC(=C)C=C.C/C=C\\N=C\\N",
 "reactions_kcal_mol": [
  {
   "product": "C#CC(=C)CCN(C=N)/C=C\\C",
   "barrier": 34.7,
   "reaction_energy": -13.8,
   "error": 0.8,
   "type": "addition"
  },
  {
   "product": "C#CC(=C)[C@@H](C)[C@@H](C=C)/N=C/N",
   "barrier": 37.9,
   "reaction_energy": -17.8,
   "error": 0.8,
   "type": "addition"
  }
 ]
}


{
 "reactant": "N#CC(=O)/C=C\\O",
 "reactions_kcal_mol": [
  {
   "product": "N#C/C(O)=C/C=O",
   "barrier": 4.7,
   "reaction_energy": 0.7,
   "error": 0.5,
   "type": "[1,5] hydrogen shift"
  },
  {
   "product": "C#N.O=C=CC=O",
   "barrier": 45.4,
   "reaction_energy": 22.6,
   "error": 0.5,
   "type": "loss of hydrogen cyanide"
  },
  {
   "product": "N=C1OC=CC1=O",
   "barrier": 51.9,
   "reaction_energy": 1.9,
   "error": 0.5
  }
 ]
}


{
 "reactant": "O=C1CCNN1.S=CCl",
 "reactions_kcal_mol": [
  {
   "product": "O=C1CCNN1C(S)Cl",
   "barrier": 25.2,
   "reaction_energy": -16.9,
   "error": 0.6,
   "type": "addition"
  },
  {
   "product": "SC(Cl)OC1=CCNN1",
   "barrier": 34.3,
   "reaction_energy": 12.9,
   "error": 0.6,
   "type": "addition"
  },
  {
   "product": "ClCSOC1=CCNN1",
   "barrier": 46.1,
   "reaction_energy": 22.8,
   "error": 2.1,
   "type": "addition"
  }
 ]
}


{
 "reactant": "C=C(C)[SiH]1CCS1",
 "reactions_kcal_mol": [
  {
   "product": "C=C.C=C(C)[SiH]=S",
   "barrier": 33.2,
   "reaction_energy": 26.6,
   "error": 0.5,
   "type": "retro-[2+2] cycloaddition"
  },
  {
   "product": "C1C[S+]=[Si-]1.C=CC",
   "barrier": 72.1,
   "reaction_energy": 36.2,
   "error": 2.1,
   "type": "loss of propene"
  },
  {
   "product": "C[C@@]12C[Si@@H]1CCS2",
   "barrier": 75.7,
   "reaction_energy": 22.1,
   "error": 0.6
  }
 ]
}


{
 "reactant": "CO[C@@H](C)[C@@H](N)C(C)=N",
 "reactions_kcal_mol": [
  {
   "product": "C/C(N)=C\\N.C=COC",
   "barrier": 58.2,
   "reaction_energy": 27.3,
   "error": 0.6
  },
  {
   "product": "COC(C)/C(N)=C(/C)N",
   "barrier": 65.5,
   "reaction_energy": 1.6,
   "error": 0.6,
   "type": "[1,3] hydrogen shift"
  },
  {
   "product": "C=CC(N)C(C)=N.CO",
   "barrier": 68.5,
   "reaction_energy": 19.6,
   "error": 0.6,
   "type": "loss of methanol"
  },
  {
   "product": "C.CO[C@@H](C)[C@@H](N)C#N",
   "barrier": 99.9,
   "reaction_energy": 5.4,
   "error": 0.7,
   "type": "loss of methane"
  }
 ]
}


{
 "reactant": "C=N/C(CCC)=N/CC",
 "reactions_kcal_mol": [
  {
   "product": "CCCC1=NCN1CC",
   "barrier": 34.1,
   "reaction_energy": 6.2,
   "error": 0.6,
   "type": "ring closure (ring of 4)"
  },
  {
   "product": "C=NC(=C)/N=C/C.CC",
   "barrier": 81.1,
   "reaction_energy": 21.0,
   "error": 0.6,
   "type": "loss of ethane"
  },
  {
   "product": "C.C=NC(=CCC)N=C",
   "barrier": 82.7,
   "reaction_energy": 23.9,
   "error": 0.6,
   "type": "loss of methane"
  }
 ]
}